Calculated reactions, lowest barriers found (electronic energies, gas phase; relative to separate molecules; products apart, ions in contact)

reaction, barrier, reaction energy (kcal/mol)
CC(=O)/C(=C(\O)F)C(O)S>>CC(=O)/C(C=S)=C(\O)F.O,55 ± 1,22 ± 1
CC(=O)/C(=C(\O)F)C(O)S>>CC(=O)/C(C=O)=C(\O)F.S,55 ± 1,22 ± 1
CC(=O)/C(=C(\O)F)C(O)S>>CC(=O)/C(=C/O)C(=O)F.S,57 ± 1,-2 ± 1
CC(=O)/C(=C(\O)F)C(O)S>>C.O=C=C(C(=O)F)C(O)S,60 ± 1,14 ± 1
CC(=O)/C(=C(\O)F)C(O)S>>CC(=O)C(=C=O)C(O)S.F,60 ± 1,15 ± 1
C/C(S)=C(\C)Cl>>C[C@@H]1S[C@@]1(C)Cl,54 ± 2,0 ± 1
C/C(S)=C(\C)Cl>>CC(=S)C(C)Cl,54 ± 1,-2 ± 1
C/C(S)=C(\C)Cl>>C.CC(Cl)=C=S,101 ± 1,27 ± 1
CO/C=C/N=S.O=C1CNSC1>>CO[C@@H]1C=NS[C@@]2(CNSC2)O1,8 ± 2,-39 ± 2
CO/C=C/N=S.O=C1CNSC1>>COC/C=N\[S-].O=C1C=[NH+]SC1,26 ± 2,6 ± 2
CO/C=C/N=S.O=C1CNSC1>>COC=C=NSC1(O)CNSC1,32 ± 2,-12 ± 2
CO/C=C/N=S.O=C1CNSC1>>COC(CN=S)N1CC(=O)CS1,35 ± 2,-15 ± 2
C=C/C(N)=N/CC(C)=C=CC>>C=CC(=N)N1CC1(C)/C=C/C,40 ± 1,1 ± 1
C=C/C(N)=N/CC(C)=C=CC>>C=CC(=N)N/C=C(C)\C=C/C,72 ± 1,-14 ± 1
CN/C(N)=C/Cl>>C/N=C(\N)CCl,50 ± 1,-8 ± 1
CN/C(N)=C/Cl>>C[NH2+]/C([NH-])=C/Cl,52 ± 1,40 ± 1
CN/C(N)=C/Cl>>C[N-]/C([NH3+])=C/Cl,53 ± 1,41 ± 1
CC1(S)CCC=N1>>CC1([S-])CCC=[NH+]1,34 ± 1,22 ± 1
CC1(S)CCC=N1>>CC1=NC=CC1.S,46 ± 1,17 ± 1
CC1(S)CCC=N1>>CC1=NC(S)CC1,52 ± 1,-3 ± 1
CC1(S)CCC=N1>>CC/C=N\C(C)=S,73 ± 1,11 ± 1